Calculated reactions (gas phase, no zero-point energy; relative to separate molecules; closed-shell steps only; ±0.8 kcal/mol)

**CN1C=CCCN=C1Br**
  CN1[C@@H]2C=CCN[C@@]21Br   Ea = 63.7 kcal/mol

---

**C=N[C@@H](S[C@H](C)O)C(C)(C)C**
  C=NC(S)C(C)(C)C.CC=O   Ea = 48.3 kcal/mol
  C.C=NC(SC=O)C(C)(C)C   Ea = 93.4 kcal/mol

---

**C=CC(=C)OC.C=CC[SiH2]Cl**
  C=CC[SiH](Cl)C/C(=C\C)OC   Ea = 30.2 kcal/mol
  C=C(OC)C(C)C/C=C/[SiH2]Cl   Ea = 34.6 kcal/mol
  C=CC(C)(C/C=C/[SiH2]Cl)OC   Ea = 38.2 kcal/mol
  C=C=C(CCCC[SiH2]Cl)OC   Ea = 44.6 kcal/mol
  C=CC[SiH](Cl)C/C(=C/C)OC   Ea = 49.0 kcal/mol